Calculated start, saddle point and product (electronic energies, gas phase; from a machine-learned potential, ±0.6 kcal/mol)

C[BH2-]/[O+]=C/CS(C)=O → C[BH2-]O/C=C\[S+](C)O ([1,3] hydrogen shift)

Reactant (Å):
C -0.603 -0.761 -0.326
C -0.705 -0.667 1.159
O 0.256 -0.165 -0.953
S 0.749 0.149 1.885
C 0.086 0.167 3.555
O 1.823 -0.864 1.869
H -1.334 -1.367 -0.871
H -0.783 -1.667 1.590
H -1.615 -0.111 1.402
H -0.805 0.792 3.596
H -0.124 -0.853 3.868
H 0.866 0.594 4.180
C 0.211 1.289 -3.087
B 0.291 -0.237 -2.641
H 1.072 1.872 -2.757
H -0.692 1.795 -2.734
H 0.190 1.340 -4.178
H -0.685 -0.917 -2.868
H 1.339 -0.797 -2.818

Transition state (Å), 34.3 kcal/mol above it:
C -0.640 -0.711 -0.292
C -0.569 -0.772 1.139
O 0.204 -0.130 -0.983
S 0.765 0.110 1.892
C 0.054 0.373 3.511
O 1.559 -1.231 2.014
H -1.438 -1.265 -0.795
H 0.462 -1.692 1.519
H -1.504 -0.819 1.683
H -0.659 1.193 3.446
H -0.423 -0.547 3.842
H 0.871 0.640 4.176
C 0.119 1.301 -3.127
B 0.138 -0.215 -2.628
H 1.008 1.856 -2.821
H -0.757 1.858 -2.782
H 0.094 1.322 -4.218
H -0.884 -0.844 -2.818
H 1.139 -0.836 -2.887

Product (Å), at 6.7 kcal/mol:
C -0.724 -0.650 -0.369
C -0.689 -0.688 1.033
O 0.223 -0.239 -1.070
S 0.649 -0.045 1.787
C 0.008 0.293 3.418
O 1.705 -1.244 2.182
H -1.626 -0.997 -0.877
H 1.247 -2.089 2.082
H -1.486 -1.113 1.620
H -0.629 1.169 3.340
H -0.557 -0.565 3.773
H 0.856 0.490 4.066
C 0.114 1.422 -3.031
B 0.068 -0.139 -2.681
H 1.048 1.897 -2.717
H -0.710 1.987 -2.585
H 0.039 1.560 -4.113
H -1.005 -0.675 -2.895
H 1.006 -0.781 -3.090

Changing bonds at start, saddle and product (Å; atoms numbered as listed): C2–H8 1.09, 1.43, 2.61; O6–H8 2.74, 1.29, 0.97


NN1CC1([SiH3])C(F)=S → N/N=C/C([SiH3])=C(/F)S

Reactant (Å):
N -0.805 -0.762 1.810
N 0.397 -0.217 1.305
C 1.041 -1.043 0.332
C 0.419 0.229 -0.173
Si -1.136 0.187 -1.221
C 1.309 1.386 -0.364
F 0.665 2.353 -1.055
S 2.811 1.612 0.147
H -1.337 -0.001 2.212
H -1.367 -1.213 1.093
H 0.541 -1.968 0.064
H 2.120 -1.075 0.394
H -0.760 0.371 -2.631
H -2.088 1.226 -0.792
H -1.765 -1.140 -1.062

Transition state (Å), 19.6 kcal/mol above it:
N -0.654 -1.533 2.018
N -0.169 -0.427 1.561
C 0.637 -0.553 0.434
C 0.361 0.513 -0.563
Si -1.326 0.807 -1.258
C 1.487 1.218 -0.897
F 1.364 2.140 -1.866
S 3.026 0.985 -0.234
H -1.184 -1.491 2.870
H -0.501 -2.420 1.552
H 0.692 -1.573 0.030
H 1.725 -0.281 0.744
H -1.267 1.044 -2.712
H -2.034 1.937 -0.624
H -2.111 -0.423 -0.996

Product (Å), at -20.6 kcal/mol:
N -0.814 -1.576 2.233
N -0.847 -0.728 1.153
C 0.259 -0.518 0.537
C 0.262 0.405 -0.584
Si -1.408 1.093 -1.093
C 1.404 0.737 -1.204
F 1.383 1.499 -2.310
S 3.075 0.331 -0.835
H -1.724 -1.988 2.362
H -0.092 -2.285 2.177
H 1.172 -1.044 0.827
H 2.897 0.204 0.484
H -1.233 1.978 -2.256
H -1.985 1.859 0.023
H -2.302 -0.021 -1.453

Changing bonds at start, saddle and product (Å; atoms numbered as listed): N2–C4 1.54, 2.38, 2.35; C3–H12 1.08, 1.16, 2.74; S8–H12 2.79, 2.06, 1.34